Easiest reactions found, calculated (gas phase, no zero-point energy; relative to separate molecules; products apart, ions in contact; closed-shell steps only; machine-learned potential)

product, barrier, reaction energy (kcal/mol)

Start: CCC(C/C(C)=N/P)N(C)N
CC[C@H](C[C@H](C)N=P)N(C)N	60.1 ± 0.8	6.4 ± 0.8

Start: NCCC(F)Br
Br.NC/C=C/F	53.1 ± 0.4	22.5 ± 0.5
FC1CC[NH2+]1.[Br-]	57.2 ± 0.5	12.4 ± 0.5
C=CC(F)Br.N	64.5 ± 0.4	17.4 ± 0.4
F.NC/C=C/Br	67.6 ± 0.4	15.7 ± 0.4
NCC(F)CBr	94.3 ± 0.5	-0.8 ± 0.4
N=CCC(F)Br.[H][H]	107.0 ± 0.4	31.7 ± 0.4
C=N.CC(F)Br	108.3 ± 0.5	21.8 ± 0.4

Start: CN(S)CCS.O=NC1=NNN1
CN(S)CCSN1NN/C1=N/O	26.5 ± 2.2	-22.5 ± 0.9
CN(S)CCSC1(N=O)NNN1	37.6 ± 2.2	-11.0 ± 0.8
C1=NNN1.CN(S)CCSN=O	42.4 ± 0.8	-5.0 ± 0.8

Start: CN[C@H]1N=CC[C@@H]1C
C=N.CC1C=NCC1	47.4 ± 0.6	21.1 ± 0.6
CC1=CN=CC1.CN	69.7 ± 0.6	18.3 ± 0.6
[C-]#[N+]C(NC)C(C)C	79.7 ± 0.6	16.1 ± 0.6
C[C@H]1C[C@@H]2CN[C@H]1N2	91.4 ± 0.6	-3.4 ± 0.6

Start: CC/C(C=O)=C(/O)CO
CC/C(=C/O)C(=O)CO	2.3 ± 0.4	-3.7 ± 0.4
CC[C@H](C=O)[C@]1(O)CO1	60.2 ± 0.4	19.5 ± 0.4
CCC(C=O)C(=O)CO	60.3 ± 0.4	1.6 ± 0.4
C=C(O)/C(C=O)=C\C.O	90.0 ± 2.1	19.0 ± 0.4

Start: C#C[C@](C)(C(=C)C)[C@H](C)CC
C=C=C(C)C(=C)C.C=CCC	60.6 ± 0.4	17.1 ± 0.5

Start: C/C(N)=N\C(=O)Br
C=C(N)/N=C(\O)Br	34.4 ± 0.5	24.4 ± 0.5

Start: C=C/C(F)=N/C(O)(Br)C(N)=O
Br.C=C/C(F)=N/C(=O)C(N)=O	28.9 ± 0.8	6.5 ± 0.8